Lowest calculated barriers found (gas phase, no zero-point energy; reactants and products apart; closed-shell steps only)

{
 "reactant": "CC1CCPCO1",
 "reactions_kcal_mol": [
  {
   "product": "C=PCCC(C)O",
   "barrier": 57.7,
   "reaction_energy": 12.2,
   "error": 0.5
  },
  {
   "product": "C=CCCPCO",
   "barrier": 71.3,
   "reaction_energy": 18.7,
   "error": 0.5
  },
  {
   "product": "C/C=C/CPCO",
   "barrier": 76.9,
   "reaction_energy": 13.9,
   "error": 0.5
  },
  {
   "product": "C=CC(C)OCP",
   "barrier": 77.0,
   "reaction_energy": 25.6,
   "error": 0.5
  },
  {
   "product": "CCCCPC=O",
   "barrier": 87.3,
   "reaction_energy": 5.3,
   "error": 2.1
  }
 ]
}

* * *

{
 "reactant": "C=C(S)C(C)O.FOC1=CCC1",
 "reactions_kcal_mol": [
  {
   "product": "CC(O)[C-](CF)[SH+]C1CCC1=O",
   "barrier": -0.1,
   "reaction_energy": -63.6,
   "error": 2.2
  },
  {
   "product": "CC(O)C(=S)CC1(OF)CCC1",
   "barrier": 19.4,
   "reaction_energy": -34.4,
   "error": 0.9,
   "type": "addition"
  }
 ]
}

* * *

{
 "reactant": "CC(=C=CO)C=O",
 "reactions_kcal_mol": [
  {
   "product": "CC1=C(C=O)C1O",
   "barrier": 37.0,
   "reaction_energy": 17.0,
   "error": 0.3
  },
  {
   "product": "Cc1coc(O)c1",
   "barrier": 43.0,
   "reaction_energy": -30.3,
   "error": 0.3
  },
  {
   "product": "CC1=CO/C1=C\\O",
   "barrier": 46.2,
   "reaction_energy": 13.8,
   "error": 0.3,
   "type": "ring closure (ring of 4)"
  },
  {
   "product": "C/C(C=O)=C/C=O",
   "barrier": 49.4,
   "reaction_energy": -20.3,
   "error": 0.3,
   "type": "[1,3] hydrogen shift"
  },
  {
   "product": "C=O.CC#CC=O",
   "barrier": 79.3,
   "reaction_energy": 25.2,
   "error": 0.3,
   "type": "loss of formaldehyde"
  }
 ]
}

* * *

{
 "reactant": "CCOC1OCO1",
 "reactions_kcal_mol": [
  {
   "product": "C=O.CCOC=O",
   "barrier": 28.5,
   "reaction_energy": -9.6,
   "error": 0.3,
   "type": "retro-[2+2] cycloaddition"
  },
  {
   "product": "CC.O=C1OCO1",
   "barrier": 94.8,
   "reaction_energy": -16.6,
   "error": 2.0,
   "type": "loss of ethane"
  }
 ]
}

* * *

{
 "reactant": "C=C/C([BH2-]Br)=[O+]/COC",
 "reactions_kcal_mol": [
  {
   "product": "C=CC(BBr)OCOC",
   "barrier": 5.0,
   "reaction_energy": -9.2,
   "error": 0.6,
   "type": "[1,2] hydrogen shift"
  }
 ]
}

* * *

{
 "reactant": "CSCOC(=O)OCP(C)C",
 "reactions_kcal_mol": [
  {
   "product": "CCP(C)OC(=O)OCSC",
   "barrier": 68.2,
   "reaction_energy": -16.5,
   "error": 0.8
  },
  {
   "product": "CP(C)COC(=O)CSCO",
   "barrier": 93.3,
   "reaction_energy": 4.7,
   "error": 0.8
  }
 ]
}